Ring closure (ring of 5): 6 computed examples (gas phase, no zero-point energy; closed-shell steps only; machine-learned potential)

barrier in kcal/mol
- CC(=O)OCC(=N)[O-] → CC1([O-])NC(=O)CO1: 8.2 ± 0.6
- CO/C=C(C)/C(C)=N\N → COC1[NH2+][N-]C(C)=C1C: 33.8 ± 0.6
- C=C(C)N([SiH3])/N=C/F → CC1=[N+]([SiH3])[N-]C(F)C1: 43.2 ± 0.6
- C=C(NC)/C(=C/F)N=O → C/[NH+]=C1/CO[N-]/C1=C\F: 46.2 ± 2.1
- C=C(C)C(=S)/C(O)=N\O → CC1=C([S-])C(O)=[N+](O)C1: 52.9 ± 0.6
- C#COC#CC(=N)NC → CNC(=N)C1=C=[O+][C-]=C1: 56.5 ± 2.1